Calculated reactions and barriers (gas phase, no zero-point energy; products apart; ±0.6 kcal/mol)

C/C(O)=C(/Cl)[CH:1]([F:2])[SiH3:3] → C/C(O)=C(/Cl)[CH2:1][SiH2:3][F:2] (rearrangement): broken C1–F2, Si3–H4; formed C1–H4, F2–Si3; Ea = 25.7 kcal/mol, ΔE = -57.9 kcal/mol

O/C(=C(\Cl)[CH:2]([SiH3])[F:3])[CH3:1] → OC(/C(Cl)=[CH:2]/[SiH3])=[CH2:1].[FH:3] (loss of hydrogen fluoride): broken C1–H4, C2–F3; formed F3–H4; Ea = 46.0 kcal/mol, ΔE = 7.8 kcal/mol

C/[C:1](O)=C(/Cl)[CH:2]([SiH3])[F:3] → C[C:1](O)(/C(Cl)=[CH:2]/[SiH3])[F:3] ([1,3] shift of a group): broken C2–F3; formed C1–F3; Ea = 48.4 kcal/mol, ΔE = -10.0 kcal/mol

C/C(O)=C(/Cl)[CH:1]([F:2])[SiH3:3] → C/C(O)=C(/Cl)[CH:1]=[SiH2:3].[FH:2] (loss of hydrogen fluoride): broken C1–F2, Si3–H4; formed F2–H4; Ea = 63.5 kcal/mol, ΔE = 19.9 kcal/mol

O/C(=C(\Cl)[CH:2](F)[SiH3:3])[CH3:1] → OC(/C(Cl)=[CH:2]\F)=[CH2:1].[SiH4:3] (fragmentation): broken C1–H4, C2–Si3; formed Si3–H4; Ea = 66.5 kcal/mol, ΔE = 34.3 kcal/mol